Calculated reaction path (gas phase, no zero-point energy; ±0.5 kcal/mol)

CC(=O)C[C]O → C=C(C)O.[C-]#[O+] (loss of carbon monoxide)

Start (Å)
C 1.733 -0.813 0.983
O 2.154 -1.312 -0.129
C 0.704 0.330 0.759
C -0.138 0.188 -0.466
C -1.629 0.203 -0.327
O 0.405 -0.027 -1.546
H 1.711 -0.910 -0.925
H 0.122 0.463 1.667
H 1.352 1.205 0.645
H -1.948 1.092 0.217
H -1.937 -0.663 0.262
H -2.098 0.167 -1.305

Saddle point (Å), 3.4 kcal/mol above the start
C 1.646 -0.820 0.976
O 1.953 -1.338 -0.108
C 0.700 0.550 0.752
C -0.100 0.287 -0.410
C -1.576 0.071 -0.317
O 0.513 -0.048 -1.468
H 1.424 -0.793 -0.969
H 0.173 0.776 1.669
H 1.516 1.245 0.570
H -2.052 0.837 0.291
H -1.758 -0.896 0.159
H -2.009 0.053 -1.312

Product (Å), -41.4 kcal/mol from the start
C 2.194 -1.810 1.417
O 2.495 -1.917 0.334
C 0.476 1.090 0.517
C -0.201 0.326 -0.342
C -1.651 0.003 -0.249
O 0.362 -0.269 -1.434
H 1.301 -0.064 -1.451
H -0.026 1.528 1.364
H 1.530 1.294 0.388
H -2.090 0.457 0.634
H -1.792 -1.077 -0.206
H -2.171 0.365 -1.135

Changing bonds at start, saddle and product (Å; atoms numbered as listed): C1–C3 1.55, 1.68, 3.49; O2–H7 1.00, 1.15, 2.84; O6–H7 1.69, 1.28, 0.96


CC1(O)ON=C1C(F)=S → C/C(O)=C(\N=O)C(F)=S (ring opening)

Start (Å)
C 0.298 0.188 -1.592
C -0.550 0.021 -0.368
O -1.516 0.984 -0.338
O -1.115 -1.358 -0.278
N -0.345 -1.589 0.887
C 0.148 -0.386 0.904
C 1.091 0.201 1.818
F 1.394 -0.613 2.827
S 1.722 1.671 1.667
H 1.014 -0.625 -1.665
H 0.823 1.138 -1.531
H -0.348 0.188 -2.467
H -2.061 0.862 0.444

Saddle point (Å), 18.8 kcal/mol above the start
C 0.198 -0.129 -1.757
C -0.299 0.257 -0.407
O -0.854 1.429 -0.381
O -1.139 -1.622 -0.142
N -0.253 -1.632 0.797
C 0.188 -0.375 0.827
C 0.724 0.276 1.967
F 1.267 -0.560 2.846
S 0.629 1.874 2.287
H 0.628 -1.123 -1.751
H 0.949 0.608 -2.047
H -0.620 -0.084 -2.472
H -0.862 1.761 0.545

Product (Å), -1.5 kcal/mol from the start
C -0.120 -0.108 -1.792
C 0.014 0.455 -0.422
O 0.109 1.755 -0.423
O -0.385 -2.267 -0.241
N 0.001 -1.725 0.782
C 0.078 -0.299 0.752
C 0.306 0.285 2.046
F 0.424 -0.616 3.010
S 0.420 1.863 2.464
H 0.536 -0.962 -1.930
H 0.106 0.681 -2.502
H -1.135 -0.471 -1.949
H 0.203 2.087 0.516

Bond lengths, start to saddle to product (Å; atoms in order): C2–O4 1.49, 2.08, 2.76


FC1C=CCC1.[OH-] → FC1C=[C-]CC1.O (hydrogen transfer between molecules)

Start (Å)
C -0.128 0.451 -0.684
C -0.204 -0.843 -1.019
C -0.099 -1.740 0.169
C 0.376 -0.820 1.291
C 0.065 0.606 0.800
F 0.827 -2.794 -0.032
H -0.231 1.353 -1.309
H -0.393 -1.231 -2.010
H -1.036 -2.256 0.399
H 1.453 -0.965 1.376
H -0.073 -1.063 2.254
H -0.852 0.998 1.243
H 0.848 1.330 1.026
O -0.377 3.140 -1.487
H -0.468 3.901 -2.068

Saddle point (Å), 5.5 kcal/mol above the start
C -0.234 0.637 -0.535
C -0.294 -0.656 -0.915
C -0.042 -1.649 0.168
C 0.375 -0.800 1.368
C 0.081 0.659 0.952
F 1.006 -2.563 -0.169
H -0.433 1.819 -1.280
H -0.544 -1.000 -1.915
H -0.887 -2.313 0.375
H 1.443 -0.960 1.522
H -0.138 -1.101 2.283
H -0.779 1.056 1.500
H 0.914 1.332 1.175
O -0.605 2.867 -1.871
H -0.151 2.741 -2.708

Product (Å), 3.8 kcal/mol from the start
C -0.247 0.636 -0.490
C -0.311 -0.665 -0.865
C -0.036 -1.673 0.200
C 0.381 -0.842 1.408
C 0.084 0.624 1.003
F 1.025 -2.570 -0.164
H -0.508 2.124 -1.468
H -0.575 -1.012 -1.860
H -0.866 -2.358 0.405
H 1.449 -1.003 1.564
H -0.136 -1.152 2.320
H -0.773 1.010 1.564
H 0.918 1.293 1.237
O -0.609 2.951 -2.069
H -0.085 2.705 -2.832

Changing bonds at start, saddle and product (Å; atoms numbered as listed): C1–H7 1.10, 1.41, 1.80; H7–O14 1.80, 1.22, 1.03